Calculated reaction energies (electronic energies, gas phase; reactants and products apart; closed-shell steps only; machine-learned potential, ±3 kJ/mol)

reactant: O=C(F)/N=C\F.S=c1ocno1
product: FC1=N[C@@H](F)N2OC(=S)O[C@@H]2O1
reaction energy: -1 kJ/mol

* * *

reactant: C=C=C(F)C(C)C(=O)F
product: C#C[C@@]1(F)[C@H](C)[C@]1(O)F
reaction energy: 141 kJ/mol

reactant: C=C=C(F)C(C)C(=O)F
product: C=C/C(F)=C(/C)C(=O)F
reaction energy: -95 kJ/mol

reactant: C=C=C(F)C(C)C(=O)F
product: C=CC(=O)F.CC#CF
reaction energy: 151 kJ/mol

reactant: C=C=C(F)C(C)C(=O)F
product: C=C=C(F)C(C)=C=O.F
reaction energy: 116 kJ/mol

reactant: C=C=C(F)C(C)C(=O)F
product: C/C=C(\F)OCC#CF
reaction energy: 204 kJ/mol

reactant: C=C=C(F)C(C)C(=O)F
product: C=C=C=C(C)C(=O)F.F
reaction energy: 51 kJ/mol

reactant: C=C=C(F)C(C)C(=O)F
product: C=C1[C@@H](F)[C@]1(C)C(=O)F
reaction energy: 13 kJ/mol

reactant: C=C=C(F)C(C)C(=O)F
product: C=C1OC(F)C(C)=C1F
reaction energy: -53 kJ/mol

reactant: C=C=C(F)C(C)C(=O)F
product: C=C=C(F)/C(C)=C(\O)F
reaction energy: 67 kJ/mol

* * *

reactant: N=C(N)N(O)CN
product: C=N.NC(N)=NO
reaction energy: 58 kJ/mol

reactant: N=C(N)N(O)CN
product: N=C([NH-])[NH+](O)CN
reaction energy: 80 kJ/mol

reactant: N=C(N)N(O)CN
product: NC1(N)NCN1O
reaction energy: 69 kJ/mol

reactant: N=C(N)N(O)CN
product: N=C(N)/N=C/N.O
reaction energy: -150 kJ/mol

* * *

reactant: CC/C(CC(C)Cl)=C(/C)O
product: C=CC/C(CC)=C(\C)O.Cl
reaction energy: 91 kJ/mol

reactant: CC/C(CC(C)Cl)=C(/C)O
product: CC[C@@]1(C(C)=O)C[C@@H]1C.Cl
reaction energy: 54 kJ/mol

reactant: CC/C(CC(C)Cl)=C(/C)O
product: C.C=C(CC(C)Cl)C(C)=O
reaction energy: 35 kJ/mol

reactant: CC/C(CC(C)Cl)=C(/C)O
product: CC[C@@H](C[C@@H](C)Cl)C(C)=O
reaction energy: -45 kJ/mol

reactant: CC/C(CC(C)Cl)=C(/C)O
product: C=C(CC)C(C)O.C=CCl
reaction energy: 144 kJ/mol

reactant: CC/C(CC(C)Cl)=C(/C)O
product: C.CCC(=C=O)CC(C)Cl
reaction energy: 70 kJ/mol